Calculated reaction energies (gas phase, electronic energies; products apart; ±0.02 eV)

From F[B-](F)(F)[O+]1CC1C1=CCC1
- FB(F)OCC(F)C1=CCC1: energy change -0.36 eV

From C=C(/N=C/C)NCO
- C/C=N/C(C)=N.C=O: energy change 0.55 eV
- CC1CC(NCO)=N1: energy change -0.15 eV
- C=C(N)/N=C/C.C=O: energy change 0.80 eV
- C=NC(=C)/N=C/C.O: energy change 0.68 eV
- C/C=N/C(C)=N\CO: energy change -0.14 eV
- C=C/N=C(\C)NCO: energy change -0.37 eV